Computed activation energies (gas phase, electronic energies; relative to separate molecules; closed-shell steps only; from a machine-learned potential)

product, barrier (eV)

From C=C=C(C)C(Cl)Br
C=C(Br)/C(C)=C/Cl	1.77 ± 0.09
Br.C#C/C(C)=C/Cl	1.77 ± 0.02
C=C(Br)/C(C)=C\Cl	1.94 ± 0.09
Br.C#C/C(C)=C\Cl	2.06 ± 0.02
C#C/C(C)=C\Br.Cl	2.37 ± 0.02
C=C(Cl)/C(C)=C/Br	2.45 ± 0.03
C=C/C(C)=C(/Cl)Br	2.96 ± 0.02

---

From C#CC(C)(N)C(=O)C#N
C#CC(=C)N.N=C=C=O	2.96 ± 0.03
C#CC1(C)NC1=O.C#N	3.43 ± 0.03
C#CC1(C)NC(=N)C1=O	3.63 ± 0.03
C=C1NC1(C)C(=O)C#N	3.97 ± 0.03

---

From C=CC#CC(=O)Br
C=CC(Br)=C=C=O	1.54 ± 0.02
C=CC1=C(Br)C1=O	1.55 ± 0.02
O=C=C=C=CCBr	1.79 ± 0.02
Br.C=C=C=C=C=O	2.15 ± 0.02
C=C=C=C=C(O)Br	3.17 ± 0.02
OC(Br)=C=C1C=C1	3.83 ± 0.02

---

From CC1(P)CC1.O=C1[C@@H]2C[C@H]12
CC1(PC2CC=C2O)CC1	1.57 ± 0.03
CC1(PC(=O)C2CC2)CC1	2.16 ± 0.03
CC1(PO[C@@H]2[C@H]3C[C@H]32)CC1	2.21 ± 0.03
C[C@]1(P)CC[C@@H]2C[C@@H]2C1=O	3.09 ± 0.04